Calculated barriers (electronic energies, gas phase; relative to separate molecules; closed-shell steps only)

Reactions of C/C=N/[C@](C)(CN)[C@@H](C)Cl
- C[C@H]1NC[C@](C)([C@@H](C)Cl)N1: Ea = 219 ± 3 kJ/mol
- C=N.CC/N=C(\C)C(C)Cl: Ea = 233 ± 3 kJ/mol
- C=CCl.CC/N=C(/C)CN: Ea = 275 ± 3 kJ/mol
- C=CN[C@](C)(CN)[C@@H](C)Cl: Ea = 295 ± 3 kJ/mol
Reactions of CCNSCO.Cl/C(Br)=C1\CP1
- CC[NH+](SCO)C1([C-](Cl)Br)CP1: Ea = 132 ± 4 kJ/mol
- CCNSCO/C(PC)=C(\Cl)Br: Ea = 373 ± 4 kJ/mol
Reactions of C=CC(C)(N=S)OC(C)=N
- C=C/C(C)=N/SNC(C)=O: Ea = 46 ± 9 kJ/mol
- CC(=O)NC/C=C(/C)N=S: Ea = 149 ± 9 kJ/mol
- C#C.CC(=N)O/C(C)=N\S: Ea = 206 ± 9 kJ/mol
- C=C1N[C@H](C)[C@](C)(N=S)O1: Ea = 231 ± 9 kJ/mol
Reactions of C#CC1(F)CCCP1
- C#CC1=PCCC1.F: Ea = 208 ± 2 kJ/mol
- C#CC1=CCCP1.F: Ea = 234 ± 2 kJ/mol
- FC=C=C1CCCP1: Ea = 258 ± 2 kJ/mol
- C=C=C(F)CCC=P: Ea = 267 ± 3 kJ/mol
Reactions of C=CN[C@]12OC[C@H]1OC2=S
- C=CNC(=O)C(=S)OC=C: Ea = 129 ± 3 kJ/mol
- C=C/N=C1\C(=S)OC1CO: Ea = 181 ± 9 kJ/mol
- C=C/[NH+]=C1/C(=S)OC1C[O-]: Ea = 185 ± 3 kJ/mol
- C=C/N=C1\OCC1OC=S: Ea = 225 ± 3 kJ/mol
- S[C@@]12CC=N[C@@]13OC[C@H]3O2: Ea = 246 ± 3 kJ/mol
- N=CCSC1=C2OCC2O1: Ea = 280 ± 3 kJ/mol
Reactions of CC(=O)Cl.NC#CCCCl
- CC(=O)C(Cl)([C]N)CCCl: Ea = 76 ± 3 kJ/mol
- CC(O)(Cl)C(=C=N)CCCl: Ea = 99 ± 3 kJ/mol
- CC(O)(Cl)C(N)=C=CCCl: Ea = 149 ± 3 kJ/mol
- C=C(Cl)O/C(=C/N)CCCl: Ea = 174 ± 3 kJ/mol
- CC(Cl)OC(N)=C=CCCl: Ea = 194 ± 3 kJ/mol
- CC1(Cl)OC(CCCl)=C1N: Ea = 212 ± 3 kJ/mol
Reactions of C/C=C/C(=C\O)C(C)C
- CC/C=C(\C=O)C(C)C: Ea = 115 ± 2 kJ/mol
- CC(C)C1=C[C@H](C)[C@@H]1O: Ea = 213 ± 2 kJ/mol
- CC/C=C1/C(O)C1(C)C: Ea = 302 ± 9 kJ/mol
Reactions of CN1CC1=O.N/C=C(\F)PF
- CN1CC(=O)[C@](F)(PF)[C@H]1N: Ea = 119 ± 3 kJ/mol
Reactions of CC(=O)C(C)(C)NO
- CC(C)=C(C)O.N=O: Ea = 174 ± 2 kJ/mol
- C=C(O)C(C)(C)NO: Ea = 296 ± 2 kJ/mol
- C.CC1(C)NOC1=O: Ea = 334 ± 3 kJ/mol
Reactions of NC1C=C(O)CC(=O)O1
- C=C(O)/C=C/N.O=C=O: Ea = 87 ± 3 kJ/mol
- NC(=O)/C=C(/O)CC=O: Ea = 260 ± 3 kJ/mol
Reactions of CC(C)(O)/C(N)=C(/N)Cl
- CC(C)(O)C(N)=C=N.Cl: Ea = 173 ± 3 kJ/mol
- CC1(C)O[C@]1(N)[C@@H](N)Cl: Ea = 214 ± 3 kJ/mol
- CC(C)(O)C(=N)C(=N)Cl.[H][H]: Ea = 297 ± 3 kJ/mol
- CC(C)=O.N/C=C(\N)Cl: Ea = 314 ± 3 kJ/mol
- C.CC(=O)/C(N)=C(/N)Cl: Ea = 364 ± 3 kJ/mol
Reactions of CC(=N)[C@]1(C)C[C@H](C)[C@@H](C)O1
- C=C[C@@H](C)C[C@](C)(O)C(C)=N: Ea = 292 ± 3 kJ/mol
- C/C=C(\C)CC(C)(O)C(C)=N: Ea = 354 ± 3 kJ/mol
- C.C[C@H]1C[C@@](C)(C#N)O[C@@H]1C: Ea = 420 ± 3 kJ/mol